Lowest calculated barriers found (electronic energies, gas phase; products apart; from a machine-learned potential)

reactant: N=C(OC1(F)CC1)C(N)O
product: N.N=C(C=O)OC1(F)CC1
barrier: 1.84 ± 0.03 eV
reaction energy: 0.67 ± 0.03 eV

reactant: N=C(OC1(F)CC1)C(N)O
product: N=CC(=N)OC1(F)CC1.O
barrier: 2.60 ± 0.03 eV
reaction energy: 0.64 ± 0.03 eV

reactant: N=C(OC1(F)CC1)C(N)O
product: N=COC1(F)CC1.NC=O
barrier: 3.12 ± 0.03 eV
reaction energy: 0.21 ± 0.03 eV

---

reactant: C[C@@H]1C[C@]12CPCC2=S
product: C/C=C/C1=C(S)CPC1
barrier: 1.95 ± 0.09 eV
reaction energy: -0.27 ± 0.03 eV

reactant: C[C@@H]1C[C@]12CPCC2=S
product: C[C@@H]1C[C@]12CP1C[C@@]12S
barrier: 2.60 ± 0.03 eV
reaction energy: 0.77 ± 0.03 eV

reactant: C[C@@H]1C[C@]12CPCC2=S
product: C[C@@H]1C[C@]12CPC=C2S
barrier: 2.63 ± 0.03 eV
reaction energy: 0.24 ± 0.03 eV

reactant: C[C@@H]1C[C@]12CPCC2=S
product: CCCC1=CPCC1=S
barrier: 2.66 ± 0.09 eV
reaction energy: -0.40 ± 0.03 eV